Isomers by computed energy, kcal/mol (gas phase, electronic energies; best shapes found; from a machine-learned potential)

isomer,energy
C[C@H]1[C@@H](Br)[C@H](C)CC[C@H]1C,0.0
CC[C@@]1(Br)[C@H](C)[C@@H](C)[C@H]1C,20.9 ± 0.7
C/C=C(\Br)[C@H](C)[C@H](C)CC,21.1 ± 0.7

isomer,energy
CC(C)(NN)S[SiH3],0.0
CC(CS[SiH3])NN,4.2 ± 0.5
CC(C)(S)NN[SiH3],4.3 ± 0.5

isomer,energy
CCCC1(O)COC(=S)C1,0.0
CCCC(=O)COC(C)=S,4.1 ± 0.7
C=C1OCC(O)(CCC)S1,9.3 ± 0.7
C=C(S)OCC(=O)CCC,20.3 ± 0.7
C=C(O)OCC(=S)CCC,23.7 ± 0.7
C#CSC(O)(CO)CCC,37.6 ± 0.7

isomer,energy
C[C@H](C(N)=S)[C@@H](Br)[C@@H](N)O,0.0
C[C@H]1[C@@H](Br)[C@H](O)N[C@@]1(N)S,7.2 ± 0.7
C[C@H]1[C@@H](Br)[C@@H](N)O[C@@]1(N)S,9.8 ± 0.7

isomer,energy
C[C@H]1C[C@H](Cl)[C@H]1C=O,0.0
C[C@H]1C[C@H](Cl)[C@@H]1C=O,0.6 ± 0.6
C[C@H]1C[C@H](Cl)/C1=C\O,7.8 ± 0.6
C[C@H]1CC=C1[C@H](O)Cl,11.2 ± 0.6

isomer,energy
C=C(CC)CC/C(C)=N\S,0.0
C=C(CC)CC/C(C)=N/S,0.0
CC[C@]1(C)CC[C@@]1(C)N=S,19.7 ± 2.1

isomer,energy
C=NN=C=NC(=N)CCl,0.0
C=N/N=C/N=C(/Cl)C=N,2.6 ± 0.7
C=NN=C=N/C(Cl)=N\C,6.0 ± 0.7
C=NN=C=NC1(Cl)CN1,21.7 ± 0.7
ClC1(/N=C2\CN=N2)CN1,26.9 ± 0.7

isomer,energy
Cc1ncn(C)c1P,0.0
CC1=NC(C)N=C1P,8.9 ± 0.6
CC1N=CN(C)C1=P,12.4 ± 0.6
CN1C=N[C@]2(C)P[C@H]12,20.5 ± 0.6
C[C-]1N=C[NH+](C)C1=P,56.7 ± 0.6

isomer,energy
Cc1c(S)n[nH]c1S,0.0
Cc1c(S)[nH][nH]c1=S,7.9 ± 0.6
CC1C(=S)NNC1=S,9.8 ± 0.6
CC1(C(=N)S)SC1=N,20.0 ± 0.6
CC1=C([S-])[NH2+]N=C1S,25.7 ± 0.6
CC1=C([S-])N[NH2+]C1=S,28.3 ± 0.6
C/C(C(=N)S)=C1/NS1,40.7 ± 0.6
CC1=C([S-])[NH+]=NC1S,41.8 ± 2.1

isomer,energy
C#C/C=N/C=O,0.0
C#CC(=N)C=O,0.4 ± 0.4
C=C1N=C1C=O,20.3 ± 0.4
C#CC1=NC1O,27.8 ± 0.4